Computed reactant, transition state and product (gas phase, electronic energies; ±2 kJ/mol)

CC(CC(=O)O)N=O → CC1=NOC(O)(O)C1

15
reactant, positions in Å
C 0.21 -1.46 -1.44
C 0.34 -0.13 -0.72
N 1.79 0.01 -0.38
O 2.00 0.23 0.79
C -0.57 -0.00 0.48
C -0.53 1.37 1.08
O -0.28 2.38 0.48
O -0.86 1.36 2.39
H -0.78 -1.55 -1.89
H 0.95 -1.54 -2.23
H 0.35 -2.29 -0.75
H 0.17 0.70 -1.42
H -1.60 -0.19 0.17
H -0.32 -0.74 1.25
H -0.83 2.29 2.68

15
transition state, 173 kJ/mol above the reactant
C 0.11 -1.26 -1.70
C 0.36 -0.37 -0.52
N 1.64 -0.06 -0.20
O 1.76 0.46 0.94
C -0.55 -0.33 0.69
C -0.38 1.09 1.11
O -0.28 1.93 0.17
O -0.58 1.47 2.34
H -0.83 -1.01 -2.20
H 0.92 -1.15 -2.41
H 0.06 -2.31 -1.40
H 0.08 1.09 -0.63
H -1.59 -0.50 0.41
H -0.25 -1.01 1.49
H -0.44 2.42 2.39

15
product, -46 kJ/mol relative to the reactant
C 0.23 -1.81 -1.46
C 0.36 -0.64 -0.55
N 1.43 0.07 -0.53
O 1.29 1.09 0.43
C -0.68 -0.19 0.42
C -0.05 1.10 0.94
O -0.66 2.26 0.45
O -0.07 1.13 2.31
H -0.62 -1.68 -2.13
H 1.13 -1.92 -2.06
H 0.07 -2.72 -0.88
H -0.07 2.62 -0.22
H -1.65 0.00 -0.03
H -0.80 -0.90 1.23
H 0.14 2.03 2.58

Bond lengths, start to saddle to product (Å; atoms in order): C2–H12 1.09, 1.48, 3.30; O4–C6 2.80, 2.23, 1.43; O7–H12 2.58, 1.22, 0.96